Loss of formic acid, calculated (electronic energies, gas phase; reactants and products apart; ±0.7 kcal/mol)

reaction energy, barrier in kcal/mol
C#COC(O)O.CC1(F)OCP1>>C#CO.CC1(F)OCP1.O=CO  0  26
C=C(C)C(C)(C)OCO>>CC(C)=C(C)C.O=CO  -9  44
CC(=C=N)C(CF)NC(O)O>>CC(=C=N)C(N)CF.O=CO  +1  37
NC1(OCO)CNCN=N1>>NC1=NNCNC1.O=CO  -18  38